Computed reactions, easiest found (gas phase, no zero-point energy; reactants and products apart)

reactant: CC/C=C/N=C=C(N)SS
product: CCC1C=N/C1=C(/N)SS
reaction energy: -4.0 ± 0.7 kcal/mol
barrier: 36.9 ± 0.7 kcal/mol

reactant: CC/C=C/N=C=C(N)SS
product: CC/C=C/[N+]#CC(N)S[S-]
reaction energy: +27.5 ± 0.7 kcal/mol
barrier: 42.4 ± 0.7 kcal/mol

reactant: CC/C=C/N=C=C(N)SS
product: CC/C=C/N=C1\SSC1N
reaction energy: -19.8 ± 0.7 kcal/mol
barrier: 48.2 ± 0.7 kcal/mol

reactant: CC/C=C/N=C=C(N)SS
product: CCCC1N=C1C(=N)SS
reaction energy: +1.0 ± 0.7 kcal/mol
barrier: 56.7 ± 0.7 kcal/mol


reactant: O=C(N=S)C(CO)CCO
product: O=C=NS.OC/C=C/CO
reaction energy: -0.1 ± 2.1 kcal/mol
barrier: 31.2 ± 2.1 kcal/mol

reactant: O=C(N=S)C(CO)CCO
product: O=C1N(S)C1(CO)CCO
reaction energy: +5.2 ± 2.1 kcal/mol
barrier: 40.8 ± 2.2 kcal/mol

reactant: O=C(N=S)C(CO)CCO
product: OCC[C@H]1CO[C@]1(O)N=S
reaction energy: +13.0 ± 2.1 kcal/mol
barrier: 53.6 ± 2.1 kcal/mol

reactant: O=C(N=S)C(CO)CCO
product: C=CC(CO)C(=O)N=S.O
reaction energy: +12.1 ± 2.1 kcal/mol
barrier: 69.9 ± 2.1 kcal/mol


reactant: CCC(=S)C(F)C(C)=O
product: CC/C(S)=C(\F)C(C)=O
reaction energy: -3.4 ± 0.6 kcal/mol
barrier: 50.8 ± 0.6 kcal/mol

reactant: CCC(=S)C(F)C(C)=O
product: C=C=O.CC/C(S)=C/F
reaction energy: +29.4 ± 0.6 kcal/mol
barrier: 53.5 ± 0.6 kcal/mol

reactant: CCC(=S)C(F)C(C)=O
product: CCC1=C(F)C(C)(O)S1
reaction energy: +10.3 ± 0.6 kcal/mol
barrier: 61.0 ± 0.7 kcal/mol

reactant: CCC(=S)C(F)C(C)=O
product: C/C=C(\S)C(F)C(C)=O
reaction energy: +0.1 ± 0.6 kcal/mol
barrier: 62.0 ± 0.6 kcal/mol

reactant: CCC(=S)C(F)C(C)=O
product: C=C(O)C(F)C(=S)CC
reaction energy: +10.2 ± 0.6 kcal/mol
barrier: 72.1 ± 0.7 kcal/mol

reactant: CCC(=S)C(F)C(C)=O
product: C/C=C1/SO[C@H](C)[C@@H]1F
reaction energy: +13.3 ± 0.7 kcal/mol
barrier: 82.4 ± 0.7 kcal/mol


reactant: FCCC1=CN1.NC1(N)[C@H]2O[C@@H]21
product: NC1(N)[C@H]2OC(CCF)=CN[C@H]21
reaction energy: -120.6 ± 0.9 kcal/mol
barrier: 28.9 ± 0.9 kcal/mol

reactant: FCCC1=CN1.NC1(N)[C@H]2O[C@@H]21
product: N[C@@]1(N[C@@H]2[NH2+][C-]2CCF)[C@H]2O[C@H]21
reaction energy: -11.8 ± 0.8 kcal/mol
barrier: 36.0 ± 0.8 kcal/mol


reactant: CC(C)C(C)(Cl)OC#CO
product: C=C(Cl)C(C)C.O=C=CO
reaction energy: -7.6 ± 0.7 kcal/mol
barrier: 35.1 ± 0.7 kcal/mol

reactant: CC(C)C(C)(Cl)OC#CO
product: CC(C)=C(C)Cl.O=C=CO
reaction energy: -9.8 ± 0.8 kcal/mol
barrier: 35.6 ± 0.7 kcal/mol

reactant: CC(C)C(C)(Cl)OC#CO
product: CC(C)=C(C)OC#CO.Cl
reaction energy: +20.2 ± 0.7 kcal/mol
barrier: 44.8 ± 0.7 kcal/mol

reactant: CC(C)C(C)(Cl)OC#CO
product: C=C(OC#CO)C(C)C.Cl
reaction energy: +20.0 ± 0.7 kcal/mol
barrier: 48.3 ± 0.7 kcal/mol


reactant: O=C[C@H]1PO[C@H](O)S1
product: O=COPC(S)C=O
reaction energy: -0.5 ± 0.6 kcal/mol
barrier: 42.7 ± 0.6 kcal/mol

reactant: O=C[C@H]1PO[C@H](O)S1
product: O=CSC(C=O)PO
reaction energy: +3.9 ± 0.6 kcal/mol
barrier: 51.2 ± 0.6 kcal/mol

reactant: O=C[C@H]1PO[C@H](O)S1
product: O[C@H]1OP2[C@@H](O)[C@@H]2S1
reaction energy: +11.2 ± 0.6 kcal/mol
barrier: 57.8 ± 0.6 kcal/mol

reactant: O=C[C@H]1PO[C@H](O)S1
product: O/C=C1\POC(O)S1
reaction energy: +6.9 ± 0.6 kcal/mol
barrier: 58.9 ± 0.6 kcal/mol

reactant: O=C[C@H]1PO[C@H](O)S1
product: O=C/C=P\OC(O)S
reaction energy: +14.8 ± 0.6 kcal/mol
barrier: 59.9 ± 0.6 kcal/mol

reactant: O=C[C@H]1PO[C@H](O)S1
product: O/C=C\POC(O)=S
reaction energy: +6.0 ± 0.6 kcal/mol
barrier: 60.9 ± 0.6 kcal/mol


reactant: C#CC(S)CC#CC(=C)C
product: C=C=C(C=C=CS)C(=C)C
reaction energy: -3.5 ± 0.7 kcal/mol
barrier: 40.4 ± 0.7 kcal/mol

reactant: C#CC(S)CC#CC(=C)C
product: C#CC=S.C=C=CC(=C)C
reaction energy: +22.8 ± 0.7 kcal/mol
barrier: 43.5 ± 0.7 kcal/mol

reactant: C#CC(S)CC#CC(=C)C
product: C=C(C)C#CCC1SC1=C
reaction energy: -11.0 ± 0.7 kcal/mol
barrier: 60.8 ± 0.7 kcal/mol

reactant: C#CC(S)CC#CC(=C)C
product: C#CC1(S)CC1=C=C(C)C
reaction energy: +16.5 ± 0.7 kcal/mol
barrier: 67.7 ± 0.7 kcal/mol

reactant: C#CC(S)CC#CC(=C)C
product: C#CC1C/C(=C\C(=C)C)S1
reaction energy: -16.8 ± 0.7 kcal/mol
barrier: 68.7 ± 0.8 kcal/mol

reactant: C#CC(S)CC#CC(=C)C
product: C#C[C@H]1CC#C[C@H](C)CS1
reaction energy: +1.8 ± 0.7 kcal/mol
barrier: 80.2 ± 0.7 kcal/mol


reactant: N#CC12[C]NN1P2
product: N#CC1=[PH]=N1.[C-]#[NH+]
reaction energy: -40.0 ± 0.5 kcal/mol
barrier: 18.1 ± 2.1 kcal/mol

reactant: N#CC12[C]NN1P2
product: N#C[C@]12[C@@H]3NN1P32
reaction energy: -23.2 ± 0.5 kcal/mol
barrier: 28.4 ± 0.5 kcal/mol


reactant: CCC1(CC)CNC1F
product: CCC1(CC)C=NC1.F
reaction energy: +16.3 ± 0.6 kcal/mol
barrier: 44.1 ± 0.6 kcal/mol

reactant: CCC1(CC)CNC1F
product: CC/C=C(\C=N)CC.F
reaction energy: +4.4 ± 0.7 kcal/mol
barrier: 90.1 ± 0.6 kcal/mol

reactant: CCC1(CC)CNC1F
product: CC.CC[C@]12CN1[C@@H]2F
reaction energy: +42.3 ± 0.6 kcal/mol
barrier: 127.6 ± 0.6 kcal/mol


reactant: C[C@H](S)[C@H](N)Br
product: Br.C[C@@H]1S[C@@H]1N
reaction energy: +21.5 ± 0.5 kcal/mol
barrier: 25.1 ± 0.5 kcal/mol

reactant: C[C@H](S)[C@H](N)Br
product: C/C=C(\N)Br.S
reaction energy: +25.3 ± 0.4 kcal/mol
barrier: 77.1 ± 0.4 kcal/mol


reactant: CCC(=O)C(=O)/C=N\C
product: C=N/C=C(\O)C(=O)CC
reaction energy: -5.7 ± 0.6 kcal/mol
barrier: 31.5 ± 0.6 kcal/mol

reactant: CCC(=O)C(=O)/C=N\C
product: C=N[C@H]1O[C@@H]1C(=O)CC
reaction energy: +15.6 ± 0.6 kcal/mol
barrier: 60.9 ± 0.6 kcal/mol

reactant: CCC(=O)C(=O)/C=N\C
product: C=NC=C=O.CCC=O
reaction energy: +26.5 ± 0.6 kcal/mol
barrier: 66.4 ± 0.6 kcal/mol

reactant: CCC(=O)C(=O)/C=N\C
product: C=N[C@H]1O[C@H](CC)C1=O
reaction energy: +12.6 ± 0.6 kcal/mol
barrier: 69.8 ± 0.7 kcal/mol

reactant: CCC(=O)C(=O)/C=N\C
product: CCC(=O)C(O)=C=NC
reaction energy: +6.1 ± 0.6 kcal/mol
barrier: 74.9 ± 0.7 kcal/mol


reactant: C=CC(CBr)(NC)SC
product: C=C/C(CBr)=N/C.CS
reaction energy: +13.5 ± 0.6 kcal/mol
barrier: 39.1 ± 0.6 kcal/mol

reactant: C=CC(CBr)(NC)SC
product: C/C=C(\CBr)NC.C=S
reaction energy: +18.3 ± 0.6 kcal/mol
barrier: 44.9 ± 0.7 kcal/mol

reactant: C=CC(CBr)(NC)SC
product: C/C=C(\CBr)SC.C=N
reaction energy: +14.2 ± 0.6 kcal/mol
barrier: 59.2 ± 0.6 kcal/mol